Lowest calculated barriers found (electronic energies, gas phase; products apart; ±0.6 kcal/mol)

product, barrier, reaction energy (kcal/mol)

Reactions of C/N=C/C(C)=C(\N)OC
CN/C=C(/C)C(=N)OC	4.8	-6.4
C/N=C/C(C)C(=N)OC	60.2	-4.2
C/N=C/C(C)=C=N.CO	60.6	28.9
Reactions of B[C@@H]1C[C@H](C)OC[C@@H]1Br
BBr.CC1CC=CCO1	15.8	1.0
CC1C[BH-]2CC(Br)C[O+]21	60.9	-9.2
B[C@H](CC=C)[C@@H](Br)CO	69.1	16.5
B[C@H](/C=C/C)[C@@H](Br)CO	79.0	15.2
B[C@H](C[C@H](C)O)C(=C)Br	85.7	13.8